Loss of hydrogen chloride, calculated (gas phase, electronic energies; products apart; closed-shell steps only)

(reaction energy; kcal/mol)
PC1(Cl)CCN1 → Cl.P=C1CCN1: +11.6 ± 0.4
CC(C)(Cl)NCF → CC(C)=NCF.Cl: +18.5 ± 0.5
CC(=N)C1(Cl)C(C)=C1Br → C=C1C(Br)=C1C(C)=N.Cl: +27.9 ± 0.6
C=C([C@H](C)Cl)[C@](C)(S)Cl → C=C(S)C(=C)C(C)Cl.Cl: +14.4 ± 0.6
C[C@H]1CCS[C@@]1(Cl)Br → CC1=C(Br)SCC1.Cl: +11.9 ± 0.6
C=C(N)C(C)(Cl)C(C)C → C=C(N)C(C)=C(C)C.Cl: +18.8 ± 0.6
C[C@H]1CC(=O)C(=S)[C@@]1(C)Cl → C=C1C(=S)C(=O)CC1C.Cl: +17.5 ± 0.7
CCC#CC(Cl)CCC → CC=C=C=CCCC.Cl: +24.3 ± 0.7
CC[C@H](C)C[C@@H](CCl)[C@@H](C)Cl → C=C[C@H](CCl)C[C@@H](C)CC.Cl: +21.5 ± 0.8
CC(F)(Cl)C(=O)NO → C=C(F)C(=O)NO.Cl: +18.4 ± 0.6
C=NC(O)Cl → Cl.OC1C=N1: +35.3 ± 0.4
CSN(C)/C=C(\C)Cl → C=C=CN(C)SC.Cl: +31.4 ± 0.6